Computed activation energies (electronic energies, gas phase; relative to separate molecules; closed-shell steps only; machine-learned potential)

CCO[CH:1]([CH3:2])[O:3]C(Cl)=[O:4]>>CCO[CH:1]=[CH2:2].ClC(=[O:3])[OH:4]
broken C1–O3, C2–H5; formed O4–H5
barrier 144 ± 3 kJ/mol

C[CH2:1][O:2][CH:3](C)[O:4][C:5](=O)Cl>>C[CH:1]=[O:2].C[CH:3]=[O:4].O=[CH:5]Cl
broken C1–H6, O2–C3, O4–C5; formed C5–H6
barrier 271 ± 3 kJ/mol

CC(OC(=O)Cl)[O:3][CH2:2][CH3:1]>>CC(OC(=O)Cl)[OH:3].[CH2:1]=[CH2:2]
broken C1–H4, C2–O3; formed O3–H4
barrier 285 ± 3 kJ/mol

CC[O:1][CH:2](OC(=O)Cl)[CH3:3]>>CC[OH:1].O=C(Cl)O[CH:2]=[CH2:3]
broken O1–C2, C3–H4; formed O1–H4
barrier 319 ± 3 kJ/mol

CC(O[CH2:1]C)O[C:2](Cl)=[O:3]>>C[C@H]1O[C@@H:1](C)[C@:2](Cl)([OH:3])O1
broken C1–H4; formed C1–C2, O3–H4
barrier 362 ± 3 kJ/mol

CC(OC[CH3:1])[O:2][C:3](=O)Cl>>CC(OC[CH2:1][C:3](=O)Cl)[OH:2]
broken C1–H4, O2–C3; formed C1–C3, O2–H4
barrier 369 ± 3 kJ/mol

C/C(C[O:2][B:1](C)C)=N/[OH:3]>>C/C(C[OH:2])=N/[O:3][B:1](C)C
broken B1–O2, O3–H4; formed B1–O3, O2–H4
barrier 134 ± 3 kJ/mol

C[B:1](C)[O:2][CH2:3]/[C:4](C)=[N:5]\[OH:6]>>C[B:1](C)[OH:6].C[C:4]#[N:5].[O:2]=[CH2:3]
broken B1–O2, C3–C4, N5–O6; formed B1–O6
barrier 169 ± 3 kJ/mol

CB(C)[O:1][CH2:2]/C(C)=N\[OH:3]>>CB(C)[OH:1].CC(N=[O:3])=[CH2:2]
broken O1–C2, O3–H4; formed O1–H4
barrier 219 ± 3 kJ/mol

CB(C)OC/C(C)=[N:1]\[OH:2]>>CB(C)OC/C(C)=[NH+:1]\[O-:2]
broken O2–H3; formed N1–H3
barrier 234 ± 3 kJ/mol

CB(C)[O:1][CH2:2]/C(C)=N\[OH:3]>>CB(C)[O-:1].CC(=[N+]=[O:3])[CH3:2]
broken O1–C2, O3–H4; formed C2–H4
barrier 418 ± 9 kJ/mol

F[C@@H]1[C@@H](F)C1(Cl)C([NH2:1])=[O:2]>>F[C@@H]1[C@@H](F)C1(Cl)C(=[NH:1])[OH:2]
broken N1–H3; formed O2–H3
barrier 200 ± 3 kJ/mol

NC(=[O:1])[C:2]1(Cl)[C@@H:3](F)[C@@H:4]1F>>N/C([OH:1])=[C:2](Cl)/[C:3](F)=[CH:4]/F
broken C2–C4, C3–H5; formed O1–H5
barrier 245 ± 3 kJ/mol

N[C:1](C1(Cl)[C@H](F)[C@H:3]1F)=[O:2]>>N[C@@:1]1([OH:2])[C@@]2(Cl)[C@H](F)[C@:3]21F
broken C3–H4; formed C1–C3, O2–H4
barrier 248 ± 3 kJ/mol

NC(=O)[C:1]1([Cl:2])[C@H](F)[C@H:3]1F>>NC(=O)[C:1]1=[C:3](F)C1F.[ClH:2]
broken C1–Cl2, C3–H4; formed Cl2–H4
barrier 337 ± 3 kJ/mol

O=[C:2]([NH2:1])[C:3]1(Cl)[C@@H](F)[C@@H]1F>>F[C@H]1[C@H](F)[CH:3]1Cl.O=[C:2]=[NH:1]
broken N1–H4, C2–C3; formed C3–H4
barrier 343 ± 3 kJ/mol

NC(=O)C1(Cl)[C@H:1]([F:2])[C@H:3]1F>>NC(=O)C1(Cl)[CH:1]=[C:3]1F.[FH:2]
broken C1–F2, C3–H4; formed F2–H4
barrier 345 ± 3 kJ/mol

CC1=[CH:4]C[P:3]1[CH:2](C)C=[CH2:1]>>CC1=[P:3]C[CH:4]1[CH2:1]/C=[CH:2]/C
broken C2–P3; formed C1–C4
barrier 102 ± 3 kJ/mol

CC(P1C[CH:3]=C1[CH3:4])[CH:2]=[CH2:1]>>C[C@@H]1P2C[C@@H:3](C2=[CH2:4])[C@H:2]1[CH3:1]
broken C4–H5; formed C1–H5, C2–C3
barrier 193 ± 3 kJ/mol

C=[CH:1][CH:2](C)[P:3]1C[CH:4]=C1C>>C=[C:1]=[CH:2]C.CC1=[P:3]C[CH2:4]1
broken C1–H5, C2–P3; formed C4–H5
barrier 252 ± 3 kJ/mol

C[C:3]1([CH2:2][CH3:1])C=[CH:4]CC1>>C[C:3]1=C[CH2:4]CC1.[CH2:1]=[CH2:2]
broken C1–H5, C2–C3; formed C4–H5
barrier 255 ± 1 kJ/mol

C[CH2:1][C:2]1(C)C=C[CH2:3]C1>>C[C:2]1=CC=[CH:3]C1.C[CH3:1]
broken C1–C2, C3–H4; formed C1–H4
barrier 301 ± 1 kJ/mol

CC[C:1]1([CH3:2])C=C[CH2:3]C1>>CC[C:1]1=CC=[CH:3]C1.[CH4:2]
broken C1–C2, C3–H4; formed C2–H4
barrier 314 ± 1 kJ/mol

CC1(C[CH3:1])CC[CH:3]=[CH:2]1>>C[C@@]12CC[C@@H:3]([CH2:1]C1)[CH2:2]2
broken C1–H4; formed C1–C3, C2–H4
barrier 443 ± 1 kJ/mol

C/C=C\[CH:3]=[N:4]\C.O=C1O[N:2]=C1[CH3:1]>>C/C=C\[CH:3]([N:2]1OC(=O)C1=[CH2:1])[NH:4]C
broken C1–H5; formed N2–C3, H5–N4
barrier 101 ± 4 kJ/mol

CC[C:1]1(C)C[C:2](N)=C(Br)[O:3]1>>CC[C@:1]1(C)C[C@:2]1(N)C(Br)=[O:3]
broken C1–O3; formed C1–C2
barrier 180 ± 9 kJ/mol

CCC1(C)OC(Br)=[C:2]([NH2:3])[CH2:1]1>>CCC(C)(OC(Br)=[C:2]=[NH:3])[CH3:1]
broken C1–C2, N3–H4; formed C1–H4
barrier 461 ± 3 kJ/mol

CC1=[C:1]([OH:2])[C:3]1(C)[N:4]=[O:5]>>CC1=[C:3](C)[N:4]([OH:5])[C:1]1=[O:2]
broken C1–C3, O2–H6; formed C1–N4, O5–H6
barrier 81 ± 2 kJ/mol

C[C:3]1(N=[O:4])C(O)=[C:2]1[CH3:1]>>C/[C:3](=N\[OH:4])C(O)=[C:2]=[CH2:1]
broken C1–H5, C2–C3; formed O4–H5
barrier 173 ± 2 kJ/mol

CC1([N:3]=[O:4])C([CH3:1])=[C:2]1O>>C[C@]12C(=[CH2:1])[C@@:2]1(O)[N:3]2[OH:4]
broken C1–H5; formed C2–N3, O4–H5
barrier 196 ± 3 kJ/mol

CC1=[C:1]([OH:2])[C:3]1(C)N=O>>CC(=[C:1]=[O:2])[CH:3](C)N=O
broken C1–C3, O2–H4; formed C3–H4
barrier 251 ± 2 kJ/mol

CC(C)/N=C\[CH:2]([CH3:1])[NH2:3]>>CC(C)/N=C\[CH:2]=[CH2:1].[NH3:3]
broken C1–H4, C2–N3; formed N3–H4
barrier 300 ± 2 kJ/mol

C[CH:3](C)/N=C\[CH:2](N)[CH3:1]>>C[C:3](C)=N/C=[CH:2]/N.[CH4:1]
broken C1–C2, C3–H4; formed C1–H4
barrier 309 ± 2 kJ/mol

C[CH:1](N)/C=N\[CH:2](C)[CH3:3]>>C/[C:1](N)=C/N=[CH:2]/C.[CH4:3]
broken C1–H4, C2–C3; formed C3–H4
barrier 322 ± 2 kJ/mol

C[O:1][C@:2]1([CH3:3])NCN(N)C[C@H]1N>>C[OH:1].NC1CN(N)CN[C:2]1=[CH2:3]
broken O1–C2, C3–H4; formed O1–H4
barrier 291 ± 3 kJ/mol

CO[C@]1(C)[NH:1]CN(N)C[C@H:2]1N>>COC1(C)[NH2+:1]CN(N)C[C-:2]1N
broken C2–H3; formed N1–H3
barrier 326 ± 3 kJ/mol

C(=[CH2:1])[C@:2]12C[C@@:3]1([OH:4])N2>>C(/[CH3:1])=[C:2]1\C[C:3](=[O:4])N1
broken C2–C3, O4–H5; formed C1–H5
barrier 39 ± 2 kJ/mol

C=C[C@:1]12[CH2:2][C@@:3]1(O)[NH:4]2>>C=C[C:1](=[CH2:2])[C:3](O)=[NH:4]
broken C1–N4, C2–C3
barrier 87 ± 2 kJ/mol

C=C[C@:1]12[CH2:2][C@@:3]1(O)[NH:4]2>>C=C[C:1]([C:3](O)=[CH2:2])=[NH:4]
broken C1–C2, C3–N4
barrier 104 ± 2 kJ/mol

C=C[C@@]12N[C@:2]1([OH:3])[CH2:1]2>>C=CC1([CH3:1])N[C:2]1=[O:3]
broken C1–C2, O3–H4; formed C1–H4
barrier 278 ± 2 kJ/mol

C=N[C@:1]12C[C@@:2]1([CH3:3])[C@@H](C)C[CH:4]=N2>>C=N[C:1]1=N[CH2:4]CC(C)[C:2](=[CH2:3])C1
broken C1–C2, C3–H5; formed C4–H5
barrier 208 ± 3 kJ/mol

C[C@@H]1CC=N[C@:2]2(N=[CH2:1])C[C@:3]12[CH3:4]>>CC1CC=N/[C:2](=N\[CH3:1])C[C:3]1=[CH2:4]
broken C2–C3, C4–H5; formed C1–H5
barrier 224 ± 3 kJ/mol

C=N[C@@:1]12C[C@:2]1(C)[C@H](C)[CH2:3]C=N2>>C=N[C:1]1=NC=[CH:3][C@@H](C)[C@H:2](C)C1
broken C1–C2, C3–H4; formed C2–H4
barrier 264 ± 3 kJ/mol

C=N[C@:1]12C[C@@:2]1(C)[C@@H](C)[CH2:3]C=N2>>C=N[C:1]1=NC=[CH:3][C@H](C)[C@H:2](C)C1
broken C1–C2, C3–H4; formed C2–H4
barrier 305 ± 3 kJ/mol

C=N[C@]12C[C@@:1]1(C)[C@@H:2]([CH3:3])CC=N2>>C=N[C@]1(/N=C\C[CH:2]=[CH2:3])C[C@@H:1]1C
broken C1–C2, C3–H4; formed C1–H4
barrier 477 ± 3 kJ/mol